Calculated barriers (gas phase, no zero-point energy; relative to separate molecules; closed-shell steps only; machine-learned potential)

# C=C[C@@H](N)[C@@H](C)[C@@H](S)CC

| product | barrier (kJ/mol) |
|---|---|
| CC[C@@H]1SCC[C@@H](N)[C@H]1C | 261 ± 9 |
| C=C/C=C(\C)C(S)CC.N | 307 ± 3 |
| C=C.CC[C@H](S)[C@H](C)C=N | 331 ± 9 |
| C=CC=N.CCC(S)CC | 435 ± 3 |

# CC(=O)COC(=N)C[Si](C)(C)C

| product | barrier (kJ/mol) |
|---|---|
| C/C(O)=C/OC(=N)C[Si](C)(C)C | 146 ± 4 |
| CC1(O)CO/C(=C/[Si](C)(C)C)N1 | 241 ± 4 |
| CC1(C)COC(=N)C[Si](C)(C)O1 | 331 ± 4 |

# CC(=O)COC(=N)CC#N

| product | barrier (kJ/mol) |
|---|---|
| CC1(O)CO/C(=C\C#N)N1 | 198 ± 3 |
| CC1(O)COC(=N)C=C=N1 | 242 ± 3 |
| C=C=N.CC(=O)COC#N | 284 ± 3 |
| CC(=O)COC1=NC(=N)C1 | 392 ± 3 |
| CC#N.CC(=O)COC#N | 436 ± 3 |

# CC1CC(O)=CC1(C)C

| product | barrier (kJ/mol) |
|---|---|
| CC1CC(=O)CC1(C)C | 264 ± 2 |
| CC1(C)[C@H]2C[C@@H](O)[C@@H]1C2 | 346 ± 9 |
| CC(C)C(C)(C)C=C=O | 353 ± 2 |

# C=CC(C)(CBr)ON

| product | barrier (kJ/mol) |
|---|---|
| C/C=C(\C)CBr.N=O | 179 ± 3 |
| CC1(CBr)CCNO1 | 256 ± 2 |
| C=C=C(C)CBr.NO | 326 ± 2 |

# N=C(CC(=O)O)OC[SiH3]

| product | barrier (kJ/mol) |
|---|---|
| N=C1CC(O)O[SiH2]CO1 | 222 ± 3 |
| N/C(=C\C(=O)O)OC[SiH3] | 250 ± 3 |
| O=C(O)C[C-]1[NH2+][SiH2]CO1 | 284 ± 3 |
| N#CCC(=O)O.OC[SiH3] | 296 ± 3 |
| N=C(C=C=O)OC[SiH3].O | 325 ± 3 |
| CC(=O)O.N#COC[SiH3] | 440 ± 3 |

# C=CC(C)(CSC)C(C)=S

| product | barrier (kJ/mol) |
|---|---|
| C=CC(C)(CSC)C(=C)S | 248 ± 3 |
| C=CC(=C)CSC.CC=S | 296 ± 3 |
| CC(=S)[C@@]1(C)CSC[C@H]1C | 379 ± 3 |
| CC(=S)C1(C)CCCSC1 | 389 ± 3 |

# C/N=C\N1CO1.CC1CC1=O

| product | barrier (kJ/mol) |
|---|---|
| CNC(OC1=C(C)C1)N1CO1 | 136 ± 3 |